Calculated relative energies of isomers, kcal/mol (electronic energies, gas phase; best shapes found; ±0.5 kcal/mol)

| isomer | energy |
|---|---|
| C=C(N=N)C(N)O | 0.0 |
| NC(O)C1=NNC1 | 3.8 |
| N[C@@H](O)[C@@H]1[CH-][NH+]=N1 | 29.0 |